[2+2] cycloaddition, calculated barrier and reaction energy (gas phase, no zero-point energy; relative to separate molecules; closed-shell steps only; from a machine-learned potential)

barrier, reaction energy in kJ/mol
- C=N/N=C\C.N=C=C(O)ON → C/C=N\N1CC(=N)C1(O)ON: 73 ± 3, -171 ± 3
- BO.CSC(=O)CCCl → CSC1(CCCl)O[BH2-][OH+]1: 83 ± 3, 61 ± 3
- BO.CCC(=O)SC → CCC1(SC)O[BH2-][OH+]1: 86 ± 2, 67 ± 2
- C=C(C)C=C=O.OC(Cl)=C=S → C[C@]1(C=C=O)C[C@@](O)(Cl)C1=S: 98 ± 9, -152 ± 3
- C=C(C)CC(=O)SC.C=P → C=C(C)CC1(SC)CPO1: 159 ± 3, -72 ± 3
- C=CO.CSC(=O)CF → CS[C@]1(CF)OC[C@H]1O: 293 ± 3, 16 ± 3